Computed reactions, easiest found (electronic energies, gas phase; products apart; closed-shell steps only)

reaction, barrier, reaction energy (kcal/mol)
C=C(ON)C(=C)C(C)S -> C=C1[C@H](C)S[C@@]1(C)ON | 40 ± 1 | -6 ± 1
C=C(ON)C(=C)C(C)S -> C=C=C(C)ON.CC=S | 50 ± 1 | 37 ± 1
C=C(ON)C(=C)C(C)S -> C=C(ON)[C@]1(C)S[C@H]1C | 50 ± 2 | -5 ± 1
C=C(ON)C(=C)C(C)S -> C=C=C(C)C(C)S.N=O | 61 ± 1 | 38 ± 1
C=C(ON)C(=C)C(C)S -> C=C(ON)[C@H]1CS[C@H]1C | 63 ± 2 | -3 ± 1
C=C(ON)C(=C)C(C)S -> C=CC(=C)C(=C)ON.S | 63 ± 1 | 20 ± 1
NC[C@]1(F)CSCC[C@@H]1N -> F.NCC1=C(N)CCSC1 | 60 ± 1 | 14 ± 1
NC[C@]1(F)CSCC[C@@H]1N -> F.NCC1=CSCCC1N | 65 ± 1 | 16 ± 1
NC[C@]1(F)CSCC[C@@H]1N -> C[C@@](F)(CN)[C@@H](N)CC=S | 81 ± 2 | 19 ± 1
NC[C@]1(F)CSCC[C@@H]1N -> C=C[C@H](N)[C@](F)(CN)CS | 81 ± 2 | 25 ± 1
NC[C@]1(F)CSCC[C@@H]1N -> NC[C@@]1(F)[C@@H](N)CC[C@@H]1S | 104 ± 2 | 2 ± 1
NC[C@]1(F)CSCC[C@@H]1N -> CCSCC(F)(C=N)CN | 107 ± 1 | 19 ± 1
NC[C@]1(F)CSCC[C@@H]1N -> C=N.N[C@H]1CCSC[C@@H]1F | 109 ± 1 | 25 ± 1
NC[C@]1(F)CSCC[C@@H]1N -> N=CCCSCC(F)CN | 110 ± 1 | 21 ± 1
CC(=C=N)NC(C)OF -> CC(=N)C#N.CC=O.F | 25 ± 2 | -81 ± 1
CC(=C=N)NC(C)OF -> CC(=O)NC(C)=C=N.F | 39 ± 2 | -89 ± 1
C=C=C(N)[C@]1(C)[C@H](O)[C@H]1Br -> C=C/C(N)=C(\C)C(Br)C=O | 27 ± 1 | -33 ± 1
C=C=C(N)[C@]1(C)[C@H](O)[C@H]1Br -> CC1=C(N)[C@@]2(C)[C@H](Br)[C@H]2O1 | 62 ± 1 | -26 ± 1
C=C=C(N)[C@]1(C)[C@H](O)[C@H]1Br -> C#C/C(N)=C(\C)C(O)CBr | 66 ± 1 | -14 ± 1
C=C=C(N)[C@]1(C)[C@H](O)[C@H]1Br -> C=C1[C@H](O)[C@H]1Br.CC#CN | 68 ± 1 | 42 ± 1